Calculated reactions and barriers (electronic energies, gas phase; closed-shell steps only; machine-learned potential, ±3 kJ/mol)

CCC1=C(C)N(N)[CH2:1]C[NH:2]1 → CCC1=C(C)N(N)[CH-:1]C[NH2+:2]1 (hydrogen shift): broken C1–H3; formed N2–H3; activation energy 316 kJ/mol, ΔE 276 kJ/mol